[3,3] sigmatropic shift, calculated reaction energy (gas phase, electronic energies; from a machine-learned potential)

reaction energy in kcal/mol
C=CC/C=C/C([SiH3])OC=C → C=CCC(/C=C/[SiH3])CC=O: -21.3 ± 0.7
C=COC/C=C/N(C)C → C=CC(CC=O)N(C)C: -8.7 ± 0.6
C=COC(/C=C/C1CCC1)CF → O=CCC(/C=C/CF)C1CCC1: -17.0 ± 0.8
C=COC(/C=C/[SiH3])c1ccco1 → O=CCC([SiH3])/C=C/c1ccco1: -20.4 ± 0.8
C=COC/C=C/CCl → C=CC(CCl)CC=O: -16.7 ± 0.6
C=COC(/C=C\C1CC1)c1ccc(F)cc1 → O=CCC(/C=C/c1ccc(F)cc1)C1CC1: -19.8 ± 1.1
C#CCC(C=C)OC=C → C=C=CC/C=C/OC=C: -0.7 ± 0.4
C=COC(/C=C\F)c1ccc(C(F)(F)F)cc1 → O=CCC1C=C(C(F)(F)F)C=C/C1=C/C=C\F: 5.8 ± 1.2
C=C/C=C/COC=C → C=CC(C=C)CC=O: -11.3 ± 0.3
C=COC(Br)/C=C/[N+](=O)[O-] → O=CCC(/C=C\Br)[N+](=O)[O-]: -14.5 ± 0.7